Calculated relative energies of isomers, kcal/mol (gas phase, no zero-point energy; best shapes found; ±0.6 kcal/mol)

isomer,energy
CC/C(O)=C1/CCCS1,0.0
C/C=C(/SC)C(=O)CC,8.3
CCC(=O)C1(SC)CC1,13.4
C=C/C(SC)=C(\O)CC,16.5
C/C=C(/SC)C1(O)CC1,29.9

isomer,energy
C=C1C[C@H](C)[C@@H](C)C1,0.0
C=C1C[C@H](C)C[C@H]1C,0.8
C=C(C)C/C(C)=C/C,14.1
C=CC1(C)CC1(C)C,22.7